Computed reactions, easiest found (gas phase, no zero-point energy; relative to separate molecules; from a machine-learned potential, ±0.6 kcal/mol)

product, barrier, reaction energy (kcal/mol)

Reactions of COC(=O)C(C)=O.NN
COC(=O)C(C)(O)NN	25	-19  (addition)
COC(O)(NN)C(C)=O	31	-8  (addition)